Calculated reaction energies (gas phase, electronic energies; products apart; closed-shell steps only; machine-learned potential)

reactant: OCCc1cncs1
product: C=C1CN=CS1.C=O
reaction energy: 38 ± 1 kcal/mol

reactant: OCCc1cncs1
product: C=Cc1cncs1.O
reaction energy: 10 ± 1 kcal/mol

reactant: OCCc1cncs1
product: C1=NCC2(CCO2)S1
reaction energy: 25 ± 1 kcal/mol

reactant: OCCc1cncs1
product: C1=NCSC12CCO2
reaction energy: 29 ± 1 kcal/mol

reactant: OCCc1cncs1
product: C1=N[C@@H]2OCC[C@H]2S1
reaction energy: 21 ± 1 kcal/mol

reactant: OCCc1cncs1
product: O[C@@H]1C[C@]12C=NCS2
reaction energy: 30 ± 1 kcal/mol

reactant: OCCc1cncs1
product: C=O.Cc1cncs1
reaction energy: 19 ± 1 kcal/mol

reactant: OCCc1cncs1
product: CC(O)c1cncs1
reaction energy: -1 ± 1 kcal/mol

---

reactant: CC#Cc1cncs1
product: C=C=C=C1CN=CS1
reaction energy: 28 ± 1 kcal/mol

reactant: CC#Cc1cncs1
product: CC#CC1[C]N=CS1
reaction energy: 76 ± 2 kcal/mol

reactant: CC#Cc1cncs1
product: CC1=C=C=CN=CS1
reaction energy: 59 ± 1 kcal/mol

reactant: CC#Cc1cncs1
product: C=C=C=C=C/N=C\S
reaction energy: 59 ± 1 kcal/mol

reactant: CC#Cc1cncs1
product: CC#CC=C=NC=S
reaction energy: 47 ± 1 kcal/mol

---

reactant: O=C(O)c1cncs1
product: O=C=O.c1cscn1
reaction energy: -4 ± 1 kcal/mol

reactant: O=C(O)c1cncs1
product: O=C1OC12CN=CS2
reaction energy: 46 ± 1 kcal/mol

reactant: O=C(O)c1cncs1
product: OC1=C2SC=NC2O1
reaction energy: 70 ± 1 kcal/mol

reactant: O=C(O)c1cncs1
product: O=C(O)C1[C]N=CS1
reaction energy: 76 ± 2 kcal/mol

reactant: O=C(O)c1cncs1
product: O=c1scncc1O
reaction energy: 20 ± 1 kcal/mol

reactant: O=C(O)c1cncs1
product: O=C(O)C=C=NC=S
reaction energy: 43 ± 1 kcal/mol

---

reactant: c1ccc(Cc2cncs2)cc1
product: C1=CC/C(=C\c2cncs2)C=C1
reaction energy: 26 ± 1 kcal/mol

---

reactant: O=C(O)Cc1cncs1
product: C=C1CN=CS1.O=C=O
reaction energy: 11 ± 1 kcal/mol

reactant: O=C(O)Cc1cncs1
product: OC(O)=Cc1cncs1
reaction energy: 21 ± 1 kcal/mol

reactant: O=C(O)Cc1cncs1
product: C=C1C=NCS1.O=C=O
reaction energy: 10 ± 1 kcal/mol

reactant: O=C(O)Cc1cncs1
product: [O-]/C(O)=C\C1C=NC=[S+]1
reaction energy: 71 ± 2 kcal/mol

reactant: O=C(O)Cc1cncs1
product: O=C1C[C@@H]2SC=N[C@H]2O1
reaction energy: 24 ± 1 kcal/mol

reactant: O=C(O)Cc1cncs1
product: Cc1cncs1.O=C=O
reaction energy: -7 ± 1 kcal/mol

reactant: O=C(O)Cc1cncs1
product: O.O=C=Cc1cncs1
reaction energy: 36 ± 1 kcal/mol

reactant: O=C(O)Cc1cncs1
product: O=C([O-])Cc1c[nH+]cs1
reaction energy: 41 ± 1 kcal/mol

---

reactant: CC(=O)Oc1cncs1
product: C=C=O.O=C1CN=CS1
reaction energy: 29 ± 1 kcal/mol

reactant: CC(=O)Oc1cncs1
product: C=C=O.Oc1cncs1
reaction energy: 35 ± 1 kcal/mol

reactant: CC(=O)Oc1cncs1
product: C=C(O)Oc1cncs1
reaction energy: 27 ± 1 kcal/mol

reactant: CC(=O)Oc1cncs1
product: O=C1CC2(C=NCS2)O1
reaction energy: 12 ± 1 kcal/mol